Isomers by computed energy, kcal/mol (electronic energies, gas phase; best shapes found)

isomer,energy
CC(C)C(Cl)C(=O)F,0.0
C[C@H]1CO[C@H](F)[C@@H]1Cl,10.3 ± 0.6
C=C(C)[C@@H](Cl)[C@H](O)F,17.1 ± 0.6
CC(CO)/C(Cl)=C\F,29.8 ± 0.6

---

isomer,energy
CO/C(C)=C/C=[NH+]\[N-]C#N,0.0
CO/C(C)=C/C=[NH+]/[N-]C#N,4.1 ± 2.2
CO/C(C)=C/C1N=C=NN1,55.0 ± 2.2

---

isomer,energy
C/C(=C\C1BO1)CCO,0.0
C[C@H]1CC[O+]2[BH2-]C(=O)[C@H]12,2.1 ± 0.7
CC(/C=C1\BO1)CCO,8.0 ± 0.6
C/C(=C\C1=[O+][BH2-]1)CCO,14.4 ± 0.6
CC1(CC2=[O+][BH2-]2)CCO1,25.6 ± 0.6
[BH3-]/C(C#[O+])=C(/C)CCO,30.0 ± 0.6
BC(O)=C=C(C)CCO,33.1 ± 0.6

---

isomer,energy
C/C=C(C)/C(=C/C=S)B(C)C,0.0
CB(C)C1=C(C)C(C)/C1=C/S,8.4 ± 0.8
C/C=C(\C)C(=C=CS)B(C)C,15.8 ± 0.8